Computed reactions and their energies (gas phase, no zero-point energy; products apart; closed-shell steps only; ±0.6 kcal/mol)

NOC1CCCC1=O

| product | reaction energy (kcal/mol) | kind |
|---|---|---|
| N=O.OC1=CCCC1 | 36 |  |
| NOC1=C(O)CCC1 | 8 |  |